Isomers by computed energy, kcal/mol (gas phase, electronic energies; best shapes found; machine-learned potential)

CC(Br)/C=C/C#N  0
CC=C=N/C=C/Br  34 ± 1
C/C=C\N=C=CBr  34 ± 1
C/C=C/N=C=CBr  35 ± 1
C#C/N=C\C(C)Br  41 ± 1
C=C=N[C@@H]1C[C@@H]1Br  43 ± 1
C[C@@H]1C=C=N[C@H]1Br  72 ± 2

---

C[C@@H]1O[C@@H](N)CS1  0
NC1CSCCO1  2 ± 1
C=CSCC(N)O  13 ± 1
N=CCSCCO  15 ± 1
N/C=C/SCCO  16 ± 1
[CH2-][S+]1CCOC1N  56 ± 1

---

N#C/C=C/P=C(\[O-])[NH+]=S  0
N#C/C=C/PC(=O)N=S  9 ± 2
N#C/C=C/P=C(\[O-])N=[SH+]  9 ± 2

---

CONC1=NCC(C)C1=O  0
C=C/C(O)=C(\N=C)NOC  35 ± 1
C=C=C(O)/C(=N\C)NOC  50 ± 1

---

C/C=C(/C#CS)C(=O)O  0
C=CC(=C=CS)C(=O)O  0
C=CC(C#CS)=C(O)O  15 ± 1
C=CC(C1=CS1)=C(O)O  34 ± 1

---

C=C1BOC(=O)OC1=S  0
O=C1OBC2=C(O1)SC2  3 ± 1
C=C(B=O)C(=S)OC=O  8 ± 1
O=C1OB2CC2=C(S)O1  50 ± 1

---

C=C=C(C)C(Cl)NC=S  0
C#C[C@@]1(C)SCN[C@@H]1Cl  3 ± 1
C=C1[C@]2(Cl)NCS[C@]12C  7 ± 1
C=C=C(C)SC/N=C\Cl  13 ± 1
C#CC(=C)C(Cl)NCS  19 ± 1
C#C[C@@](C)(S)[C@@H](Cl)N=C  19 ± 1

---

CC(=S)C1=CC=CC1  0
CC(=S)C1=CCC=C1  2 ± 1
C[C@@]12S[C@H]3C=C1[C@@H]2C3  78 ± 2

---

C/N=C/C(C)(F)C(C)=O  0
CN[C@@H]1C[C@]1(F)C(C)=O  13 ± 1
C/N=C\C/C(F)=C(/C)O  18 ± 1
C=C(O)[C@@]1(F)C[C@H]1NC  24 ± 1
C[NH2+][C@@H]1[CH-][C@]1(F)C(C)=O  67 ± 1

---

CC1(C)COC([SiH3])N1  0
CC(C)(CO)/N=C/[SiH3]  5 ± 1
CC(C)(CO)N1C[SiH2]1  8 ± 1